Loss of formic acid, calculated barrier and reaction energy (gas phase, no zero-point energy; products apart, ions in contact; closed-shell steps only; machine-learned potential)

(barrier, reaction energy; kJ/mol)
- C=C(C)/C(Cl)=C/COCO → C=CC(Cl)C(=C)C.O=CO: 212 ± 3, -30 ± 3
- COC(O)C(F)(F)OC → COC(C)(F)F.O=CO: 468 ± 3, -66 ± 3
- OC(O)C1CCNSC1 → C1CCSNC1.O=CO: 365 ± 3, 10 ± 3
- C=NC(N)(OCO)C(=C)C → C=C(C)/C(N)=N/C.O=CO: 185 ± 3, -73 ± 3
- CC(=O)C([O-])OO → CC(=O)[O-].O=CO: 105 ± 1, -362 ± 1
- CCC(=C=CCC(O)O)NO → C=C/C=C(/CC)NO.O=CO: 155 ± 3, -45 ± 3
- C=C=C=C(CN)C(O)O → C=C=C=CCN.O=CO: 310 ± 3, 18 ± 3
- OCONC(=S)Br → N=C(S)Br.O=CO: 146 ± 2, -160 ± 2
- OCC#CC(F)OCO → O=CO.OCC=C=CF: 208 ± 3, -15 ± 3